Isomers by computed energy, kJ/mol (electronic energies, gas phase; best shapes found; ±2 kJ/mol)

O=C=C=C1C=NC1=O < N#CC(O)=C=C=C=O < [C-]#[N+]C(=C=C=O)C=O < O=C=C=C1N=CC1=O < O=C1C#CN=CC1=O
0, 5, 19, 21, 124